Isomers, calculated energies in kcal/mol (electronic energies, gas phase; best shapes found; ±0.6 kcal/mol)

isomer,energy
C=C1[C]N(C)CC1=O,0.0
C=C(O)C=C=C=NC,9.6
C[N+]1=CC2(O)CC2=[C-]1,62.4
CN1[C]C2=CC2(O)C1,63.6

---

isomer,energy
C[C@]12CN1[C@H](F)C[C@@]2(N)F,0.0
C/N=C(\C)C(N)(F)/C=C/F,7.3
C[C@]1([C@](N)(F)/C=C/F)CN1,14.6